Isomers, calculated energies in kcal/mol (gas phase, no zero-point energy; best shapes found; machine-learned potential)

CCC(=O)C(N)CF < C=C(OC)C(F)CN < C=C(OC)C(N)CF < CO[C@]1(C)N[C@H]1CF
0.0, 20.9 ± 0.6, 22.5 ± 0.6, 33.0 ± 0.6

---

C=CC#C/C(O)=C(Cl)\C=C\C < CC#C/C(Cl)=C(/O)C=C=CC < CC=C=C=C(O)C(Cl)=C=CC
0.0, 10.7 ± 0.8, 26.6 ± 0.8

---

CC1(C(=O)CN)CNC1=O < C=NC(=O)/C(C)=C(\O)CN < CN1C(=O)C1(C)/C(O)=C/N
0.0, 8.8 ± 0.7, 35.9 ± 0.7

---

COB(O)C(C)C=O < CCC(OC)OB=O < CO[C@H]1OB(O)[C@@H]1C
0.0, 9.2 ± 0.6, 10.5 ± 0.6

---

O=C=NCBr < C=NC(=O)Br < O=C/N=C/Br < N#COCBr < OC1=NC1Br
0.0, 12.4 ± 0.3, 18.4 ± 0.3, 28.0 ± 0.4, 41.9 ± 0.3

---

CCN/C(C)=C(\C)C=S < CC/N=C(C)/C=C/SC < CCNC(C)=C=CSC
0.0, 6.1 ± 0.6, 25.1 ± 0.6

---

C/C=C/N=[N+]=[N-] < C=C/C=N\N=N < CC=C=NN=N
0.0, 13.7 ± 0.5, 25.1 ± 0.4

---

CC(=O)OCCCS < CC(=O)SCCCO < CC1(O)OCCCS1 < C=CCSC(C)(O)O < C=C(O)SCCCO < C=C(O)OCCCS < C=CCOC(C)(O)S
0.0, 5.9 ± 0.6, 8.3 ± 0.6, 21.0 ± 0.6, 28.4 ± 0.6, 28.7 ± 0.6, 30.5 ± 0.6

---

CCC(NC=O)C(=N)N < CCC1NC(=O)C1(N)N < CCC1N=C(O)C1(N)N
0.0, 12.4 ± 0.6, 28.9 ± 0.6

---

C/C=C1/C=COC1(C)C < C=CC(CC=O)=C(C)C < C=C(C)/C(=C\C)CC=O < C=C1COCC/C1=C/C < CC1=C(CC=O)C(C)C1 < CC1=C2C[C@H](C1)O[C@@H]2C
0.0, 9.2 ± 0.4, 9.8 ± 0.4, 10.6 ± 0.4, 14.1 ± 0.4, 77.0 ± 2.0